Loss of isocyanic acid, calculated barrier and reaction energy (electronic energies, gas phase; products apart; closed-shell steps only)

barrier, reaction energy in kcal/mol
C=C(S)C(C)(SO)C(N)=O>>C/C(S)=C(/C)SO.N=C=O  53.7 ± 0.8  +14.4 ± 0.7
C=CC(Cl)(Br)N=C=O>>C=C=C(Cl)Br.N=C=O  82.2 ± 2.1  +30.3 ± 0.6
CC(=C=CO)N=C=O>>CC#CC=O.N=C=O  42.3 ± 0.6  +9.1 ± 0.6
C[Si](C)(C)C(O)CC(N)=O>>CC(O)[Si](C)(C)C.N=C=O  89.0 ± 0.7  +19.3 ± 0.7